Isomers by computed energy, kcal/mol (electronic energies, gas phase; best shapes found; from a machine-learned potential)

CC[C@](C)(O)[C@H](C=N)NO  0.0
CC[C@](C)(O)[C@H]1NO[C@@H]1N  3.3 ± 0.7
CC[C@](C)(O)[C@H](C=[NH2+])N[O-]  33.3 ± 2.1

---

NS/C(N)=C/CS  0.0
NS[C@H](N)[C@H]1CS1  3.3 ± 0.5
C=CC(N)(S)SN  3.6 ± 0.5
N=[S+][C-](N)CCS  12.7 ± 0.5
[CH2-]/C=C(\N)[S+](N)S  32.7 ± 0.6

---

O[C@H]1CO[C@@](O)(C=S)C1  0.0
O=C1CSOCC(O)C1  2.2 ± 0.6
O=C(C=S)CC(O)CO  2.7 ± 0.6
O=C1CSOC(CO)C1  3.1 ± 0.6
OC[C@H]1C[C@](O)(C=S)O1  14.1 ± 0.6
OCC(O)CC(O)=C=S  22.8 ± 0.7

---

CC(C)/C(=C/C(N)=O)C(=O)[O-]  0.0
CC(C)C1=C([O-])OC(=O)C1N  18.4 ± 0.8
CC(C)[C@]1([C-]=O)N[C@H]1C(=O)O  77.4 ± 0.8